Calculated relative energies of isomers, kcal/mol (gas phase, no zero-point energy; best shapes found; ±0.6 kcal/mol)

| isomer | energy |
|---|---|
| CC(=C=O)SCO | 0 |
| CC(=C=S)OCO | 16 |
| C=C=C(S)OCO | 29 |
| CC1=C(OCO)S1 | 36 |
| CC([S-])=C=[O+]CO | 45 |

| isomer | energy |
|---|---|
| C=C[C@@](F)(N=C)[C@@H](C)O | 0 |
| C=COC(C)/C(F)=N/C | 2 |
| C=N[C@]1(F)[C@H](C)O[C@@H]1C | 5 |
| C=COC(C)/C(F)=N\C | 6 |